Calculated reactions, lowest barriers found (gas phase, electronic energies; reactants and products apart)

From FC(F)/C=C\C=C\C1CC1
- FC(F)[C@@H]1C=C[C@@H]1C1CC1: ΔE = 0.39 ± 0.03 eV   barrier 1.78 ± 0.03 eV
- FC(F)=C/C=C\CC1CC1: ΔE = 0.20 ± 0.03 eV   barrier 1.92 ± 0.03 eV
- C=CC/C=C/C=C\C(F)F: ΔE = -0.23 ± 0.03 eV   barrier 2.56 ± 0.09 eV
- F/C=C/C=C\C(F)C1CC1: ΔE = 0.32 ± 0.03 eV   barrier 2.57 ± 0.03 eV
- F[C@@H]1[C@@H](F)C=C[C@H]1C1CC1: ΔE = -0.40 ± 0.03 eV   barrier 3.29 ± 0.03 eV
- F.FC=C=C/C=C/C1CC1: ΔE = 1.44 ± 0.03 eV   barrier 3.44 ± 0.03 eV

From CC(=O)/C(C)=C\C(C)C
- CC(C)=C/C(C)=C(/C)O: ΔE = 0.23 ± 0.02 eV   barrier 1.51 ± 0.02 eV
- CC(=O)C1(C)CC1(C)C: ΔE = 0.19 ± 0.02 eV   barrier 2.59 ± 0.02 eV

From C/C=C\CC(C)=O.CC(=O)O
- CC(=O)CCC(C)OC(C)=O: ΔE = -0.81 ± 0.02 eV   barrier 1.51 ± 0.02 eV
- C=CC(CC(C)=O)C(C)(O)O: ΔE = 0.00 ± 0.02 eV   barrier 2.18 ± 0.02 eV